Lowest calculated barriers found (gas phase, electronic energies; reactants and products apart)

{"reactant": "CC=C=C(C)P", "reactions_kj_mol": [{"product": "C/C=C\\C(C)=P", "barrier": 196, "reaction_energy": -48, "error": 2, "type": "[1,3] hydrogen shift"}, {"product": "CC#CC(C)P", "barrier": 226, "reaction_energy": 6, "error": 2, "type": "[1,3] shift of a group"}, {"product": "CCC1=C(C)P1", "barrier": 243, "reaction_energy": -7, "error": 9}, {"product": "CC#CC(C)=P.[H][H]", "barrier": 263, "reaction_energy": 130, "error": 2, "type": "loss of hydrogen"}, {"product": "C=C/C=C(/C)P", "barrier": 300, "reaction_energy": -48, "error": 2, "type": "[1,3] hydrogen shift"}]}

* * *

{"reactant": "CC(=O)OCC(N)S(C)(=O)=O", "reactions_kj_mol": [{"product": "CC(=O)OCC=N.CS(=O)O", "barrier": 147, "reaction_energy": 120, "error": 3}, {"product": "C[C@]1(O)N[C@H](S(C)(=O)=O)CO1", "barrier": 214, "reaction_energy": 40, "error": 4}, {"product": "C=C(N)S(C)(=O)=O.CC(=O)O", "barrier": 228, "reaction_energy": 56, "error": 3, "type": "loss of acetic acid"}, {"product": "C=S(=O)(O)C(N)COC(C)=O", "barrier": 274, "reaction_energy": 200, "error": 3, "type": "[1,3] hydrogen shift"}, {"product": "CC1(O)OCC(N)=S(C)(=O)O1", "barrier": 277, "reaction_energy": 270, "error": 3}, {"product": "CC(=O)OCC(N)=S(C)(=O)O", "barrier": 293, "reaction_energy": 192, "error": 3, "type": "[1,3] hydrogen shift"}, {"product": "C=O.CC(=O)OS(C)(=O)=CN", "barrier": 350, "reaction_energy": 322, "error": 3, "type": "loss of formaldehyde"}, {"product": "CC(=O)OCOS(C)(=O)=CN", "barrier": 459, "reaction_energy": 253, "error": 3, "type": "[1,3] shift of a group"}]}

* * *

{"reactant": "S=C1OCC=C1S", "reactions_kj_mol": [{"product": "C=CC(=S)C(=O)S", "barrier": 168, "reaction_energy": 42, "error": 2}, {"product": "[S-]C1=CCOC1=[SH+]", "barrier": 180, "reaction_energy": 117, "error": 9, "type": "[1,4] hydrogen shift"}, {"product": "O=CCC(S)=C=S", "barrier": 231, "reaction_energy": 97, "error": 2}, {"product": "S=C1CCOC1=S", "barrier": 277, "reaction_energy": 34, "error": 2, "type": "[1,3] hydrogen shift"}, {"product": "Sc1ccoc1S", "barrier": 324, "reaction_energy": 16, "error": 2, "type": "[1,5] hydrogen shift"}]}

* * *

{"reactant": "C1N[C@H]2C[C@H]2O1.CCOC(=O)P", "reactions_kj_mol": [{"product": "CCO.O=C(P)N1CO[C@@H]2C[C@@H]21", "barrier": 174, "reaction_energy": 4, "error": 4}, {"product": "CCO[C@H]1OCN[C@H]1CC(=O)P", "barrier": 242, "reaction_energy": -109, "error": 4}]}

* * *

{"reactant": "CC(N)=C=CF.NP1COOS1", "reactions_kj_mol": [{"product": "C/C(N)=C1/SP(N)COOC1F", "barrier": 155, "reaction_energy": -244, "error": 4}]}

* * *

{"reactant": "C[C@](O)(C#CO)[C@@H](O)Br", "reactions_kj_mol": [{"product": "Br.CC(O)(C#CO)C=O", "barrier": 153, "reaction_energy": 61, "error": 3, "type": "loss of hydrogen bromide"}, {"product": "CC(O)=C=CO.O=CBr", "barrier": 171, "reaction_energy": 14, "error": 3}, {"product": "CC(=C=C=O)C(O)Br.O", "barrier": 202, "reaction_energy": -23, "error": 3, "type": "loss of water"}, {"product": "C[C@](O)(C=C=O)[C@@H](O)Br", "barrier": 259, "reaction_energy": -128, "error": 3}]}